Isomers, calculated energies in kcal/mol (electronic energies, gas phase; best shapes found)

CS(=O)c1ccnc(O)c1  0.0
CS(=O)c1cc[nH]c(=O)c1  0.5 ± 0.7
CSC1=CC(O)=N[C@H]2O[C@@H]12  15.9 ± 0.7
CS(=O)C1=CC=NC(=O)C1  23.4 ± 0.7
[CH2-][S+](O)c1ccnc(O)c1  31.0 ± 0.7
O=S1CC12C=C(O)N=CC2  32.3 ± 0.7

COCNC(=O)O  0.0
CONCC(=O)O  44.9 ± 0.5
OC1(O)CNOC1  53.1 ± 0.5

C1N[C@H]2CN[C@H](C2)N1  0.0
C=N[C@H]1C[C@@H](N)CN1  8.9 ± 0.6
CC1CN=CN(C)N1  18.0 ± 0.6
CC1NCC=NN1C  19.6 ± 0.6
CN1N[C@H]2CN[C@@H]1C2  23.4 ± 0.6

CP(C)c1ccnc(O)c1  0.0
CP(C)c1cc[nH]c(=O)c1  0.0
CP(C)C1=CC=NC(=O)C1  22.5 ± 0.7
CP(C)C1=C=CN=C(O)C1  69.4 ± 0.7

O=C(O)CNCl  0.0
OC(O)=CNCl  20.6 ± 0.4
OC1(O)CN1Cl  35.9 ± 0.4

C/C=C/NC(=O)CP  0.0
C/C(C=N)=C(/O)CP  7.3 ± 0.6
CC(C=N)C(=O)CP  11.6 ± 0.6
C[C@H]1[C@H]2N[C@]1(O)CP2  15.1 ± 0.6
C/C(C=N)=C(\O)CP  17.0 ± 0.6
CC1=CNC1(O)CP  32.9 ± 0.6

C/C=C1\NCC(=O)O1  0.0
CC=C=NCC(=O)O  15.3 ± 0.6
CC#CNCC(=O)O  26.1 ± 0.6
C=C(O)OC(C)=C=N  47.2 ± 0.6
CC(=C=N)C1(O)CO1  48.0 ± 0.6
CC#CNC=C(O)O  48.9 ± 0.6
CC1=C=NCC1(O)O  74.1 ± 2.1

CP1OC(C)(C)C(C)(O)O1  0.0
C=C(C)C(C)(O)OP(C)O  10.2 ± 0.7
CP(O)OC1(C)OC1(C)C  16.8 ± 0.7

N=C(CN)C1=CCNC1  0.0
C=NCC(=C)C(=N)CN  12.5 ± 0.6
C=NC/C=C/C(=N)CN  13.9 ± 0.6
[NH-]/C(CN)=C1/CC=[NH+]C1  47.7 ± 2.1

CC(Cl)OS(C)(=O)=O  0.0
CS(=O)(=O)OCCCl  4.6 ± 0.6
C=S(=O)(O)OCCCl  53.1 ± 0.6
CS1(=O)(O)OC1CCl  71.2 ± 1.3